Isomers, calculated energies in kcal/mol (gas phase, electronic energies; best shapes found; machine-learned potential, ±0.6 kcal/mol)

C[SiH2]/C(=C\C=O)SC  0
C[SiH2]/C(=C/C=O)SC  3
C[SiH2]C(=C=CO)SC  23

---

CC(=S)CC(C)C  0
C=CCC(C)(C)S  5
C[C@@H]1C[C@@](C)(S)C1  7

---

C=C/C(C=O)=C(/N)S  0
C=C/C(C=O)=C(\N)S  2
N[C@]12CC[C@@]1(C=O)S2  14
NC(=S)CC=C=CO  19
NC1(S)CC=C1C=O  21
N=C(S)CC=C=CO  30
[NH3+]C1([S-])CC=C1C=O  41

---

NOC1COCCO1  0
NOCC1OCCO1  5
C=COCC(O)ON  7
C=COC(CO)ON  10